Calculated reactions and barriers (electronic energies, gas phase; relative to separate molecules; closed-shell steps only; from a machine-learned potential)

reactant: C[N+](=[CH2:3])[O-:4].c1ccc(C2[CH2:1][O:2]2)cc1
product: CN1[CH2:3][O:2]C(c2ccccc2)[CH2:1][O:4]1
bonds: broken C1–O2; formed C1–O4, O2–C3
barrier: 46.3 ± 1.0 kcal/mol
reaction energy: -37.2 ± 0.9 kcal/mol

reactant: C[N+](=[CH2:4])[O-:5].c1cc[cH:1]c([CH:2]2C[O:3]2)c1
product: CN1[CH2:4][O:3]C/[CH:2]=C2\C=CC=C[CH:1]2[O:5]1
bonds: broken C2–O3; formed C1–O5, O3–C4
barrier: 47.4 ± 0.9 kcal/mol
reaction energy: 5.9 ± 1.0 kcal/mol

reactant: C[N+](=[CH2:3])[O-:4].c1cc[c:1]([CH:2]2CO2)cc1
product: CN([CH2:3][CH:2]1CO1)[O:4][c:1]1ccccc1
bonds: broken C1–C2; formed C1–O4, C2–C3
barrier: 88.0 ± 1.0 kcal/mol
reaction energy: -14.7 ± 0.9 kcal/mol

reactant: C#C[CH2:3][C@@H:2]1[C@@H](CF)[O:1]1
product: C#C/[CH:3]=[CH:2]/C(CF)[OH:1]
bonds: broken O1–C2, C3–H4; formed O1–H4
barrier: 58.8 ± 0.6 kcal/mol
reaction energy: -12.3 ± 0.6 kcal/mol

reactant: C#CC[C@@H:3]1[C@@H:1](CF)[O:2]1
product: C#CC[CH2:3][C:1](CF)=[O:2]
bonds: broken C1–H4, O2–C3; formed C3–H4
barrier: 63.2 ± 2.1 kcal/mol
reaction energy: -24.5 ± 0.6 kcal/mol

reactant: C#CC[C@@H:3]1[C@@H:1](CF)[O:2]1
product: C#CC[C:3]([CH2:1]CF)=[O:2]
bonds: broken C1–O2, C3–H4; formed C1–H4
barrier: 63.6 ± 2.1 kcal/mol
reaction energy: -25.4 ± 0.6 kcal/mol

reactant: C1OC1[N+](=[O:1])[O-:2].C[P:3](C)C
product: C[P:3]1(C)(C)[O:1]N(C2CO2)[O:2]1
bonds: formed O1–P3, O2–P3
barrier: 17.6 ± 0.7 kcal/mol
reaction energy: -19.3 ± 0.7 kcal/mol

reactant: C[P:4](C)C.O=[N+:2]([CH:1]1CO1)[O-:3]
product: C[P:4](C)(C)([CH:1]1CO1)[O:3][N:2]=O
bonds: broken C1–N2; formed C1–P4, O3–P4
barrier: 46.5 ± 0.8 kcal/mol
reaction energy: -8.0 ± 0.7 kcal/mol